Loss of hydrogen cyanide, calculated reaction energy and barrier (electronic energies, gas phase; products apart; closed-shell steps only; machine-learned potential)

(reaction energy, barrier; kcal/mol)
C=C/C(=N/N)OC#N>>C#N.C=CC(=O)N=N  +8.5 ± 0.6  56.7 ± 2.1
C=NOC(C)(F)NC>>C#N.CNC(C)(O)F  -27.2 ± 0.6  57.1 ± 0.6
C=CC(O)(C#N)SCC>>C#N.C=CC(=O)SCC  +1.6 ± 0.6  59.0 ± 0.6
C=NN1[C@H](CC)[C@@H]1O>>C#N.CC[C@H]1N[C@H]1O  -13.2 ± 0.6  60.5 ± 0.6
CC[C@@H](Cl)[C@@H](C=N)OC>>C#N.CCC(Cl)COC  +8.9 ± 0.6  100.2 ± 0.7
CO/C(C)=C(/Cl)C=N>>C#N.CO/C(C)=C/Cl  +10.3 ± 0.6  101.8 ± 0.6